Easiest reactions found, calculated (gas phase, no zero-point energy; products apart; machine-learned potential)

C#C[C@H](F)[C@](C)(N)CCCF
→ C=C=CF.CC(=N)CCCF: barrier 224 ± 3 kJ/mol, energy change +85 ± 3 kJ/mol
→ C/C(N)=C\CCF.C=C=CF: barrier 249 ± 3 kJ/mol, energy change +102 ± 3 kJ/mol
→ C=C(N)CCCF.C=C=CF: barrier 257 ± 3 kJ/mol, energy change +105 ± 3 kJ/mol
→ C#C[C-](F)C(C)([NH3+])CCCF: barrier 269 ± 3 kJ/mol, energy change +240 ± 3 kJ/mol  ([1,3] hydrogen shift)
→ C#C[C@H](F)[C@](C)(N)CC=C.F: barrier 271 ± 3 kJ/mol, energy change +52 ± 3 kJ/mol  (loss of hydrogen fluoride)
→ C#CC(F)/C(C)=C/CCF.N: barrier 301 ± 3 kJ/mol, energy change +76 ± 3 kJ/mol  (loss of ammonia)
→ C=C1N[C@](C)(CCCF)[C@H]1F: barrier 305 ± 3 kJ/mol, energy change -46 ± 3 kJ/mol

CC1=C=CN=N[SiH]1N
→ C#C/C(C)=[SiH]/N.N#N: barrier 4 ± 2 kJ/mol, energy change -85 ± 2 kJ/mol  (retro-[4+2] cycloaddition)
→ C#C/C(C)=[SiH]\N.N#N: barrier 5 ± 2 kJ/mol, energy change -91 ± 2 kJ/mol  (retro-[4+2] cycloaddition)
→ CC1=C=C[N-]N[Si]1=[NH2+]: barrier 177 ± 3 kJ/mol, energy change -16 ± 3 kJ/mol  ([1,2] hydrogen shift)
→ Cc1ccnn[si]1N: barrier 271 ± 2 kJ/mol, energy change -138 ± 2 kJ/mol  ([1,3] hydrogen shift)

CC[C@H](Cl)[C@](C)(N)F
→ CCC(Cl)C(C)=N.F: barrier 193 ± 2 kJ/mol, energy change +66 ± 2 kJ/mol  (loss of hydrogen fluoride)
→ CC(=N)F.CCCCl: barrier 434 ± 2 kJ/mol, energy change +75 ± 2 kJ/mol

C/C(F)=C(\O)N1CC(=O)O1
→ C=N/C(O)=C(/C)F.O=C=O: barrier 66 ± 9 kJ/mol, energy change -212 ± 3 kJ/mol  (retro-[2+2] cycloaddition)